Loss of methanol, calculated barrier and reaction energy (electronic energies, gas phase; products apart; closed-shell steps only; machine-learned potential)

barrier, reaction energy in kcal/mol
- C=CP(C)N(/C=C\N)OC → C=CP(C)/N=C\C=N.CO: 27.6 ± 0.7, -17.3 ± 0.7
- C=CC(N)(N)OC → C=CC(=N)N.CO: 40.4 ± 0.5, 6.5 ± 0.5
- COC(C)(O)[SiH2]N → CC(=O)[SiH2]N.CO: 44.4 ± 0.5, 12.6 ± 0.5
- CN[C@@H](CF)[C@@](N)(O)OC → CNC(CF)C(=N)O.CO: 50.9 ± 0.7, 9.3 ± 0.7
- CO/C(N)=C(/CN)CC(C)O → CC(O)CC(=C=N)CN.CO: 62.2 ± 0.8, 26.8 ± 0.8
- CB[C@@H](OC)[C@H](S)Cl → CB/C=C(/S)Cl.CO: 62.6 ± 0.6, 8.3 ± 0.6
- CO[C@@H]1C[C@H](Cl)N=C1C(C)=S → CC(=S)C1=NC(Cl)C=C1.CO: 65.7 ± 0.8, 13.4 ± 0.8
- CCC(C)OC → C=CCC.CO: 68.3 ± 0.2, 19.3 ± 0.2
- COC/C(C)=C(/C)C(N)F → C=C(C)/C(C)=C(/N)F.CO: 72.0 ± 0.7, 12.8 ± 0.7
- CC[C@@H](S)[C@](C)(F)OC → C=C(F)C(S)CC.CO: 74.9 ± 0.6, 27.9 ± 0.6
- CO[C@@H](F)C[C@@](O)(Cl)N(C)C → CN(C)C(O)(Cl)/C=C/F.CO: 76.5 ± 0.8, 27.8 ± 0.8
- CNCN(C)C(=O)OC → CN1CNCC1=O.CO: 90.4 ± 0.7, 13.8 ± 0.6